Computed reactions, easiest found (electronic energies, gas phase; products apart; machine-learned potential, ±0.5 kcal/mol)

Reactant: CC1(C)CC1(O)Cl
Product: C=C(O)C(C)(C)Cl
Barrier: 41.7 kcal/mol
Reaction energy: -12.2 kcal/mol

Reactant: CC1(C)CC1(O)Cl
Product: CC1(C)CC1=O.Cl
Barrier: 42.2 kcal/mol
Reaction energy: 20.0 kcal/mol

Reactant: CC1(C)CC1(O)Cl
Product: CC1(C)C=C1O.Cl
Barrier: 61.0 kcal/mol
Reaction energy: 42.5 kcal/mol

Reactant: CC1(C)CC1(O)Cl
Product: CC(C)(C)C(=O)Cl
Barrier: 67.8 kcal/mol
Reaction energy: -28.4 kcal/mol

Reactant: CC1(C)CC1(O)Cl
Product: CC(C)CC(=O)Cl
Barrier: 69.9 kcal/mol
Reaction energy: -27.2 kcal/mol